Partners for C#CC1CO1: lowest calculated barriers found (gas phase, no zero-point energy; reactants and products apart)

barrier and reaction energy in kcal/mol
1,3-butadiene → C1=CCC(C2CO2)=CC1   22.6 ± 0.4   -62.7 ± 0.4
hydrogen chloride → C#CC(Cl)CO   35.7 ± 0.4   -30.4 ± 0.4
hydrogen fluoride → C#CC(F)CO   40.5 ± 0.4   -24.9 ± 0.4
ethanol → C#CC(CO)OCC   43.3 ± 0.3   -28.0 ± 0.3
trimethylphosphine → C#CC1CP(C)(C)(C)O1   44.3 ± 0.8   -26.5 ± 0.6
boron trifluoride → F.FB(F)C#CC1CO1   47.5 ± 0.6   +22.6 ± 0.6